Easiest reactions found, calculated (gas phase, electronic energies; products apart; closed-shell steps only; machine-learned potential)

CSCC(=N)OCC(F)F

| product | barrier (kJ/mol) | reaction energy (kJ/mol) |
|---|---|---|
| C=C(N)OCC(F)F.C=S | 212 ± 3 | +159 ± 3 |
| CSCC(=O)NCC(F)F | 260 ± 3 | -81 ± 3 |
| CSCC#N.OCC(F)F | 278 ± 3 | +53 ± 3 |
| CSCC(=N)O/C=C/F.F | 312 ± 3 | +102 ± 3 |
| CSCC(=N)OC(F)CF | 351 ± 3 | +18 ± 3 |
| C=C(F)F.CSCC(=N)O | 369 ± 3 | +74 ± 3 |

CC(=N)OCCF

| product | barrier (kJ/mol) | reaction energy (kJ/mol) |
|---|---|---|
| C=CF.CC(N)=O | 224 ± 2 | +15 ± 2 |
| CC#N.OCCF | 262 ± 2 | +42 ± 2 |
| C=COC(C)=N.F | 289 ± 2 | +50 ± 2 |
| C=C(N)OCCF | 306 ± 2 | +54 ± 2 |
| C=CF.CC(=N)O | 325 ± 2 | +59 ± 2 |
| C=C=N.OCCF | 344 ± 2 | +158 ± 2 |
| C/N=C/OCCF | 432 ± 9 | +49 ± 2 |
| C.N#COCCF | 448 ± 2 | +115 ± 2 |

CC1C=C(N)CCCN1

| product | barrier (kJ/mol) | reaction energy (kJ/mol) |
|---|---|---|
| CC1CC(=N)CCCN1 | 269 ± 3 | -8 ± 3 |
| C=C/C=C(/N)CCCN | 292 ± 3 | +40 ± 3 |
| C=CC/C(N)=C\C(C)N | 297 ± 3 | +52 ± 3 |
| C[C@H]1C[C@]2(N)CCCN12 | 297 ± 9 | +12 ± 3 |
| CC1[C-]=C([NH3+])CCCN1 | 313 ± 3 | +290 ± 3 |
| C.NC1=CC=NCCC1 | 348 ± 9 | +39 ± 3 |
| C=NC(C)/C=C(/N)CC | 435 ± 3 | +55 ± 3 |